Easiest reactions found, calculated (gas phase, no zero-point energy; products apart; closed-shell steps only; ±0.8 kcal/mol)

From C=C(C)NC1(N)CCCCC1

| product | barrier (kcal/mol) | reaction energy (kcal/mol) | kind |
|---|---|---|---|
| C=C(C)N.N=C1CCCCC1 | 58.3 | 12.5 |  |
| C=C(C)N=C1CCCCC1.N | 62.8 | 11.2 | loss of ammonia |
| C=C([CH2-])[NH2+]C1(N)CCCCC1 | 80.6 | 54.5 | [1,3] hydrogen shift |
| C=C(C)NC(=N)CCCCC | 99.6 | 7.0 |  |
| C.C=C=NC1(N)CCCCC1 | 115.2 | 21.5 | loss of methane |

---

From C=C(C)O/C(=C\C)OCC

| product | barrier (kcal/mol) | reaction energy (kcal/mol) | kind |
|---|---|---|---|
| C=C=C.CCOC(=O)CC | 50.7 | 3.4 |  |
| C=CC.C=CC(=O)OCC | 63.4 | -7.1 | loss of propene |
| C=C(C)OC#CC.CCO | 84.6 | 44.4 | loss of ethanol |